Calculated reaction energies (gas phase, electronic energies; reactants and products apart; from a machine-learned potential)

reaction, reaction energy (eV)
C=C(CS)NO.COC(=O)CS >> COC(O)(CS)C/C(CS)=N/O  -0.68 ± 0.04
C=C(CS)NO.COC(=O)CS >> C=C(CS)NOC(=O)OC.CS  -0.14 ± 0.04
CC(=S)CN1C=C=NCCC1 >> C/C([S-])=C\N1C=C=[NH+]CCC1  0.71 ± 0.09
CC(=S)CN1C=C=NCCC1 >> CC(=S)C[N+]1=CCCN=C[CH-]1  -0.42 ± 0.03
CC1=NCOC(C)O1 >> C=NC(C)=O.CC=O  0.98 ± 0.02
CC1=NCOC(C)O1 >> C=C1NCOC(C)O1  0.74 ± 0.02
CC1=NCOC(C)O1 >> C=CO/C(C)=N\CO  1.13 ± 0.02
CCC1(F)OCOCO1 >> CC=C1OCOCO1.F  1.22 ± 0.03
CCC1(F)OCOCO1 >> C=O.C=O.CCC(=O)F  1.38 ± 0.03
CCC1(F)OCOCO1 >> F.[CH]OCOC(=O)CC  2.91 ± 0.03
CCC1(F)OCOCO1 >> C=C1OCOCO1.CF  1.87 ± 0.03
CO/C(C#CN)=C/O >> COC(=C=CN)C=O  -0.45 ± 0.02
CO/C(C#CN)=C/O >> CO/C(C=C=N)=C/O  -0.40 ± 0.02
CNC(N)(O)OC(C)(C)O >> CC(C)=O.CNC(N)=O.O  -0.17 ± 0.03
CNC(N)(O)OC(C)(C)O >> CNC(=O)OC(C)(C)O.N  -0.50 ± 0.03
CNC(N)(O)OC(C)(C)O >> CC(C)(O)OC(N)=O.CN  -0.48 ± 0.03
CNC(N)(O)OC(C)(C)O >> CNC(=N)OC(C)(C)O.O  0.00 ± 0.03
CNC(N)(O)OC(C)(C)O >> CC(C)=O.CNC(N)(O)O  0.34 ± 0.03
C/C=C(/C)CC(Cl)Br >> Br.C/C=C(C)\C=C/Cl  0.75 ± 0.03
C/C=C(/C)CC(Cl)Br >> Br.C/C=C(C)\C=C\Cl  0.64 ± 0.02
C/C=C(/C)CC(Cl)Br >> C=CC(=C)C.ClCBr  1.06 ± 0.02
C/C(N)=C(\O)C(C)(C)F >> CC(=N)C(O)=C(C)C.F  0.19 ± 0.03
C/C(N)=C(\O)C(C)(C)F >> CC(=[NH2+])C([O-])C(C)(C)F  1.35 ± 0.03
C/C(N)=C(\O)C(C)(C)F >> C=C(N)C(=O)C(C)(C)F.[H][H]  0.91 ± 0.03
C/C(N)=C(\O)C(C)(C)F >> CC(N)C(=O)C(C)(C)F  -0.47 ± 0.03
C/C(N)=C(\O)C(C)(C)F >> C/C(N)=C(/F)C(C)(C)O  0.08 ± 0.03
C/C(N)=C(\O)C(C)(C)F >> C.CC(=N)/C(O)=C(/C)F  0.45 ± 0.03